Easiest reactions found, calculated (gas phase, no zero-point energy)

reaction, reaction energy, barrier (kJ/mol)
CC(/N=C\O)=N/O >> C/C(=N/C=O)NO  0 ± 2  166 ± 2
CC(/N=C\O)=N/O >> C/C(N=O)=N/CO  137 ± 9  223 ± 2